Computed barriers and reaction energies (gas phase, no zero-point energy; products apart; closed-shell steps only)

reactant: CO/N=C(\C)[C:1](=[NH:2])[NH2:3]
product: CO/N=C(\C)[C:1]#[N:2].[NH3:3]
bonds: broken C1–N3, N2–H4; formed N3–H4
barrier: 72.9 ± 0.6 kcal/mol
reaction energy: 15.3 ± 0.6 kcal/mol

---

reactant: C=C[C:1]1(C=[CH2:2])C(=[O:4])[NH:3]1
product: C=C[C:1]1=C[CH2:2][O:4]C1=[NH:3]
bonds: broken C1–N3; formed C2–O4
barrier: 24.2 ± 0.6 kcal/mol
reaction energy: -36.1 ± 0.6 kcal/mol

reactant: C=C[C:2]1([CH:1]=C)C(=O)[NH:3]1
product: C=C[C:2](C(=O)[NH2:3])=[C:1]=C
bonds: broken C1–H4, C2–N3; formed N3–H4
barrier: 33.6 ± 0.6 kcal/mol
reaction energy: -24.9 ± 0.6 kcal/mol

reactant: C=C[C:1]1([CH:2]=C)C(=[O:4])[NH:3]1
product: C=C[C:1](C(=[NH:3])[OH:4])=[C:2]=C
bonds: broken C1–N3, C2–H5; formed O4–H5
barrier: 36.9 ± 0.6 kcal/mol
reaction energy: -11.4 ± 0.6 kcal/mol

reactant: C=C[C:1]1([CH:2]=C)[NH:3][C:4]1=O
product: C=C[C:1](=[NH:3])[C:4](=O)[CH:2]=C
bonds: broken C1–C2, N3–C4; formed C2–C4
barrier: 57.7 ± 0.6 kcal/mol
reaction energy: -21.0 ± 0.6 kcal/mol

reactant: C=CC1(C=C)C(=[O:2])[NH:1]1
product: C=CC1(C=C)C([OH:2])=[N:1]1
bonds: broken N1–H3; formed O2–H3
barrier: 70.0 ± 0.6 kcal/mol
reaction energy: 8.4 ± 0.6 kcal/mol

---

reactant: ClCC[C:1]1=[N:2][O:3]C=N[CH2:4]1
product: C(N=[CH2:4])=[O:3].ClCC[C:1]#[N:2]
bonds: broken C1–C4, N2–O3
barrier: 27.1 ± 0.6 kcal/mol
reaction energy: -11.6 ± 0.6 kcal/mol

reactant: ClCCC1=N[O:1][CH:2]=[N:3][CH2:4]1
product: ClCCC(N=[O:1])=[CH2:4].[CH:2]#[N:3]
bonds: broken O1–C2, N3–C4
barrier: 56.5 ± 0.6 kcal/mol
reaction energy: 36.2 ± 0.6 kcal/mol

reactant: ClCCC1=N[O:1]C=N[CH2:2]1
product: ClCCC1=[CH:2]N=C[OH+:1][N-]1
bonds: broken C2–H3; formed O1–H3
barrier: 60.6 ± 0.7 kcal/mol
reaction energy: 55.2 ± 0.6 kcal/mol

reactant: C1=NCC([CH2:3][CH2:2][Cl:1])=NO1
product: C1=NCC([CH:3]=[CH2:2])=NO1.[ClH:1]
bonds: broken Cl1–C2, C3–H4; formed Cl1–H4
barrier: 62.5 ± 0.6 kcal/mol
reaction energy: 16.5 ± 0.6 kcal/mol

reactant: ClC[CH2:1][C:2]1=[N:3][O:4]C=NC1
product: ClC[CH2:1]/[N:3]=[C:2]1\CN=C[O:4]1
bonds: broken C1–C2, N3–O4; formed C1–N3, C2–O4
barrier: 63.1 ± 0.6 kcal/mol
reaction energy: -29.5 ± 0.6 kcal/mol

reactant: ClCCC1=N[O:1][CH:2]=NC1
product: ClCC/C(C[N+]#[C-:2])=N/[OH:1]
bonds: broken O1–C2, C2–H3; formed O1–H3
barrier: 63.8 ± 0.6 kcal/mol
reaction energy: 16.9 ± 0.7 kcal/mol

---

reactant: CCC[C:1](=[NH:2])[C:3](NC)=[NH:4]
product: CCC[C:1]#[N:2].CN[C:3][NH2:4]
bonds: broken C1–C3, N2–H5; formed N4–H5
barrier: 44.8 ± 0.6 kcal/mol
reaction energy: 36.3 ± 0.6 kcal/mol

reactant: CCCC(=N)C(=[NH:1])[NH:2]C
product: CCCC(=N)/C([NH2:1])=[N:2]\C
bonds: broken N2–H3; formed N1–H3
barrier: 52.6 ± 0.6 kcal/mol
reaction energy: 7.4 ± 0.6 kcal/mol

reactant: CCCC(=N)[C:1](=[NH:2])[NH:3]C
product: CCCC(=N)[C:1]#[N:2].C[NH2:3]
bonds: broken C1–N3, N2–H4; formed N3–H4
barrier: 67.9 ± 0.6 kcal/mol
reaction energy: 21.2 ± 0.7 kcal/mol

reactant: CCC[C:1](=N)[C:2](=N)[NH:3]C
product: CCC[CH:1]=N.C[N:3]=[C:2]=N
bonds: broken C1–C2, N3–H4; formed C1–H4
barrier: 96.9 ± 0.7 kcal/mol
reaction energy: 30.7 ± 0.6 kcal/mol

reactant: CC[CH2:1][C:2](C(=N)NC)=[NH:3]
product: CC[CH3:1].CNC(=N)[C:2]#[N:3]
bonds: broken C1–C2, N3–H4; formed C1–H4
barrier: 107.6 ± 0.7 kcal/mol
reaction energy: 14.2 ± 0.6 kcal/mol

---

reactant: C=[C:1]=NC(CN[OH:3])=[CH2:2]
product: C=[C:1]1N=C([CH3:2])CN[O:3]1
bonds: broken O3–H4; formed C1–O3, C2–H4
barrier: 45.1 ± 0.6 kcal/mol
reaction energy: -26.2 ± 0.6 kcal/mol

reactant: ONCC(N=C=[CH2:1])=[CH2:2]
product: ONC/C(=N/C#[CH:1])[CH3:2]
bonds: broken C1–H3; formed C2–H3
barrier: 56.1 ± 0.6 kcal/mol
reaction energy: 6.8 ± 0.6 kcal/mol

reactant: ONCC(N=C=[CH2:1])=[CH2:2]
product: ONC[C-]1[N+]#C[CH2:1][CH2:2]1
bonds: formed C1–C2
barrier: 57.5 ± 0.6 kcal/mol
reaction energy: 35.8 ± 2.1 kcal/mol

reactant: C=C(CN[OH:3])[N:2]=[C:1]=C
product: C=C1CN[O:3][C:1](=C)[NH:2]1
bonds: broken O3–H4; formed C1–O3, N2–H4
barrier: 57.7 ± 0.6 kcal/mol
reaction energy: -19.2 ± 0.6 kcal/mol

reactant: C=C=NC(=C)[CH2:1][NH:2][OH:3]
product: C=C=NC(=C)[CH:1]=[NH:2].[OH2:3]
bonds: broken C1–H4, N2–O3; formed O3–H4
barrier: 63.5 ± 0.6 kcal/mol
reaction energy: -27.1 ± 0.6 kcal/mol

---

reactant: FCN([S:2][CH3:1])[NH2:3]
product: FCN([S-:2])[NH2+:3][CH3:1]
bonds: broken C1–S2; formed C1–N3
barrier: 66.0 ± 2.0 kcal/mol
reaction energy: 27.2 ± 0.4 kcal/mol

reactant: CSN([NH2:1])[CH2:2]F
product: CSN([NH3+:1])[CH-:2]F
bonds: broken C2–H3; formed N1–H3
barrier: 75.0 ± 0.4 kcal/mol
reaction energy: 74.1 ± 0.4 kcal/mol

---

reactant: S=C1O[C@@H]2N[C@@H:2](P2)[O:1]1
product: S=C(OC1[NH+]=[CH:2]P1)[O-:1]
bonds: broken O1–C2
barrier: 26.7 ± 0.6 kcal/mol
reaction energy: 22.4 ± 0.6 kcal/mol

reactant: S=[C:1]1[O:2][C@H:3]2N[C@@H:4]([O:5]1)[PH:6]2
product: N([CH:3]=[PH:6])[CH:4]=[O:5].S=[C:1]=[O:2]
bonds: broken C1–O5, O2–C3, C4–P6
barrier: 38.7 ± 0.6 kcal/mol
reaction energy: -34.7 ± 0.6 kcal/mol

---

reactant: C[C@H](O)[CH2:4][CH2:3][C@H:2](C)C=[CH2:1]
product: C/[CH:2]=C/[CH3:1].CC(O)[CH:4]=[CH2:3]
bonds: broken C2–C3, C4–H5; formed C1–H5
barrier: 58.9 ± 0.4 kcal/mol
reaction energy: 22.3 ± 0.4 kcal/mol

reactant: C[C@H](CC[C@@H](C)[OH:3])[CH:2]=[CH2:1]
product: C[C@@H]1CC[C@@H](C)[O:3][CH2:1][CH2:2]1
bonds: broken O3–H4; formed C1–O3, C2–H4
barrier: 80.8 ± 0.4 kcal/mol
reaction energy: -9.0 ± 0.4 kcal/mol

reactant: C[C@H](O)CC[C@@H]([CH:2]=[CH2:1])[CH3:3]
product: C[C@H](O)CC[C@H]1[C@H:2]([CH3:1])[CH2:3]1
bonds: broken C3–H4; formed C1–H4, C2–C3
barrier: 85.2 ± 2.0 kcal/mol
reaction energy: 5.2 ± 0.4 kcal/mol

reactant: C=C[C@H](C)C[CH2:1][C@@H:2](C)[OH:3]
product: C=CC(C)C[CH3:1].C[CH:2]=[O:3]
bonds: broken C1–C2, O3–H4; formed C1–H4
barrier: 89.5 ± 0.4 kcal/mol
reaction energy: 13.4 ± 0.4 kcal/mol

reactant: C=C[C@@H](C)CC[C@H:1]([CH3:2])[OH:3]
product: C=CC(C)CC[CH:1]=[O:3].[CH4:2]
bonds: broken C1–C2, O3–H4; formed C2–H4
barrier: 90.3 ± 0.4 kcal/mol
reaction energy: 11.3 ± 0.4 kcal/mol

reactant: C[C@@H](CC[C@H:3](C)O)[CH:2]=[CH2:1]
product: C[C@H]1CC[C@:3](C)(O)[CH2:1][CH2:2]1
bonds: broken C3–H4; formed C1–C3, C2–H4
barrier: 98.6 ± 0.4 kcal/mol
reaction energy: -24.7 ± 0.4 kcal/mol

---

reactant: CC(=C=C=[O:1])[O:2][SiH3:3]
product: CC(C#C[O:1][SiH3:3])=[O:2]
bonds: broken O2–Si3; formed O1–Si3
barrier: 51.0 ± 0.5 kcal/mol
reaction energy: 14.5 ± 0.5 kcal/mol

reactant: C[C:1](=C=[C:2]=O)[O:3][SiH3:4]
product: C[C:1]#C[CH:2]=O.[O:3]=[SiH2:4]
bonds: broken C1–O3, Si4–H5; formed C2–H5
barrier: 53.9 ± 0.5 kcal/mol
reaction energy: 38.9 ± 0.5 kcal/mol

---

reactant: CC([OH:1])/[C:2](N)=[CH:3]/N(C)C
product: C[C@H]1[O:1][C@@:2]1(N)[CH2:3]N(C)C
bonds: broken O1–H4; formed O1–C2, C3–H4
barrier: 49.9 ± 0.6 kcal/mol
reaction energy: 9.5 ± 0.6 kcal/mol

reactant: CN(C)/C=C(\N)[CH:2]([CH3:1])[OH:3]
product: CN(C)/C=C(\N)[CH:2]=[O:3].[CH4:1]
bonds: broken C1–C2, O3–H4; formed C1–H4
barrier: 86.3 ± 0.6 kcal/mol
reaction energy: 4.1 ± 0.6 kcal/mol

reactant: CN(C)/C=[C:3](\N)[CH:1](C)[OH:2]
product: CN(C)/C=[CH:3]\N.C[CH:1]=[O:2]
bonds: broken C1–C3, O2–H4; formed C3–H4
barrier: 101.3 ± 0.6 kcal/mol
reaction energy: 16.9 ± 0.6 kcal/mol

---

reactant: O=C1CC=C/C(=C/[SH:1])[N:2]=N1
product: O=C1CC=C/C(=C/[S-:1])[NH+:2]=N1
bonds: broken S1–H3; formed N2–H3
barrier: 8.6 ± 0.7 kcal/mol
reaction energy: -9.6 ± 0.7 kcal/mol

reactant: O=C1C[CH:1]=C/C(=C/S)N=[N:2]1
product: O=C1C[CH:1]2C=C(C=[SH+])[N-][N:2]12
bonds: formed C1–N2
barrier: 56.2 ± 2.2 kcal/mol
reaction energy: 38.8 ± 2.1 kcal/mol

reactant: O=C1CC=C/C(=[CH:1]/S)N=[N:2]1
product: O=C1CC=CC2=N[N:2]1[CH:1]2S
bonds: formed C1–N2
barrier: 60.1 ± 0.7 kcal/mol
reaction energy: 42.0 ± 0.7 kcal/mol

---

reactant: C[S:1][CH:2](CC[SiH3])[NH2:3]
product: C[SH:1].[SiH3]CC[CH:2]=[NH:3]
bonds: broken S1–C2, N3–H4; formed S1–H4
barrier: 47.5 ± 0.5 kcal/mol
reaction energy: 19.9 ± 0.5 kcal/mol

reactant: CS[CH:1]([NH2:2])[CH2:3]C[SiH3]
product: CS/[CH:1]=[CH:3]/C[SiH3].[NH3:2]
bonds: broken C1–N2, C3–H4; formed N2–H4
barrier: 73.9 ± 0.5 kcal/mol
reaction energy: 14.1 ± 0.5 kcal/mol

reactant: CS[CH:1](CC[SiH3:3])[NH2:2]
product: CS[CH2:1]CC[SiH2:3][NH2:2]
bonds: broken C1–N2, Si3–H4; formed C1–H4, N2–Si3
barrier: 78.0 ± 0.5 kcal/mol
reaction energy: -24.7 ± 0.5 kcal/mol